Calculated reaction energies (gas phase, electronic energies; reactants and products apart; closed-shell steps only)

Reactions of C=CN(C)CS.CCSC(O)=S

| product | reaction energy (kcal/mol) | kind |
|---|---|---|
| C=CN(C)CSC(O)(S)SCC | -0.7 ± 0.8 | addition |
| C=CN(C)CSC(O)=S.CCS | +1.2 ± 0.8 |  |

Reactions of CC1=C(C)C(S)(Br)CCC1

| product | reaction energy (kcal/mol) | kind |
|---|---|---|
| Br.CC1=CCCC(S)=C1C | +16.5 ± 0.8 | loss of hydrogen bromide |
| Br.CC1=C(C)C(=S)CCC1 | +10.4 ± 0.8 | loss of hydrogen bromide |
| CCC/C(C)=C(/C)C(=S)Br | +18.4 ± 0.7 |  |

Reactions of CC(N)C(O)O

| product | reaction energy (kcal/mol) | kind |
|---|---|---|
| CC(N)C=O.O | +14.4 ± 0.4 | loss of water |
| C/C(N)=C/O.O | +18.0 ± 0.4 | loss of water |
| C=CC(O)O.N | +22.6 ± 0.4 | loss of ammonia |
| CC(N)C(=O)O.[H][H] | +12.4 ± 0.4 | loss of hydrogen |
| CCN.O=CO | +7.5 ± 0.4 | loss of formic acid |
| C.N=CC(O)O | +23.1 ± 0.4 | loss of methane |

Reactions of CC(=O)C(=S)NN

| product | reaction energy (kcal/mol) | kind |
|---|---|---|
| C/C(O)=C(\[S-])N=[NH2+] | +19.3 ± 0.5 | [1,4] hydrogen shift |
| C=C(O)C(=S)NN | +11.7 ± 0.5 | [1,3] hydrogen shift |

Reactions of C=C(CN)C(CC)C(C)=S

| product | reaction energy (kcal/mol) | kind |
|---|---|---|
| C=C.C=C(/C=C(/C)S)CN | +26.0 ± 0.7 | loss of ethylene |
| C=C1S[C@](C)(CN)[C@H]1CC | -4.1 ± 0.7 |  |
| C=C(S)C(CC)C(=C)CN | +4.2 ± 0.7 | [1,3] hydrogen shift |
| C=C1SC[C@H](CN)[C@@H]1CC | -15.0 ± 0.7 |  |
| CC/C(C(C)=S)=C(\C)CN | -1.1 ± 0.7 | [1,3] hydrogen shift |
| C=CC(CC)C(C)=S.C=N | +23.5 ± 0.7 |  |

Reactions of NC[C@H]1CC(=O)CN[C@@]1(O)Br

| product | reaction energy (kcal/mol) | kind |
|---|---|---|
| Br.NCC1CC(=O)CNC1=O | +4.3 ± 0.8 | loss of hydrogen bromide |
| NC[C@H]1C[C@@]2(O)CN[C@]1(Br)O2 | +16.8 ± 0.8 |  |
| NC[C@H]1C=C(O)CN[C@@]1(O)Br | +18.4 ± 0.8 | [1,3] hydrogen shift |
| C[C@@H]1CNC(=O)CN[C@@]1(O)Br | -1.7 ± 0.8 |  |

Reactions of CC1(N=S)NO1

| product | reaction energy (kcal/mol) | kind |
|---|---|---|
| C/C(N=S)=[NH+]\[O-] | -15.6 ± 2.0 | ring opening |
| CC(=N)OS#N | -48.5 ± 2.0 |  |
| CC1=NSON1 | -30.0 ± 2.0 | [1,3] shift of a group |

Reactions of C[C@H](N)[C@@]1(C)C[C@@H]1Cl

| product | reaction energy (kcal/mol) | kind |
|---|---|---|
| C/C(Cl)=C(/C)C(C)N | -8.8 ± 0.6 |  |
| C=C([C@H](C)N)[C@H](C)Cl | -5.9 ± 0.6 |  |
| C=C[C@@]1(C)C[C@@H]1Cl.N | +17.2 ± 0.6 | loss of ammonia |